Retro-[2+2] cycloaddition, calculated reaction energy and barrier (gas phase, electronic energies; products apart; closed-shell steps only)

(reaction energy, barrier; kcal/mol)
S=C=C=C1C(=S)C2OCN12 | C=O.S=C=C=C1N=CC1=S | 7.2 ± 0.7 | 41.4 ± 1.0
CC1(OCN)COC1 | C=C(C)OCN.C=O | 4.0 ± 0.6 | 70.8 ± 0.6
C[C@@H](C=O)[C@]1(C)OCS1 | C=O.CC(=S)C(C)C=O | 10.3 ± 0.7 | 40.9 ± 0.6
CC[C@@H](F)[C@@H]1CCN1 | C=CC(F)CC.C=N | 15.6 ± 0.6 | 64.6 ± 2.1
CN1C(=O)CC1F | C/N=C\F.C=C=O | 35.0 ± 0.5 | 54.9 ± 0.5
CC(N)C1(C)COC1 | C=C(C)C(C)N.C=O | 8.6 ± 0.6 | 68.0 ± 0.6
C[C@@]12CO[C@]1(N)SS2 | C=O.CC1=C(N)SS1 | 14.4 ± 0.6 | 38.7 ± 0.6
CNC(C)N1CCS1 | C=NC(C)NC.C=S | 15.8 ± 0.6 | 41.3 ± 2.1
O=C1NSC1CO | N=C=O.OCC=S | 1.6 ± 0.5 | 50.8 ± 0.5
CC1(C)NOC1=O | CC(C)=N.O=C=O | -52.0 ± 0.5 | 32.7 ± 0.6
C=C1N2[C]OC12F | C=C1N=C1F.[C-]#[O+] | -56.6 ± 0.5 | 27.5 ± 2.1
C=C(CO)CN(C)C1NCO1 | C=C(CO)CN(C)C=O.C=N | -13.0 ± 0.8 | 32.3 ± 0.8